Isomers by computed energy, kcal/mol (gas phase, no zero-point energy; best shapes found; ±0.6 kcal/mol)

C/C=C(C)/C=C\C=C\Cl  0
C=C/C(C)=C\[C@@H]1C[C@@H]1Cl  10
C/C=C(C)/C=C1/CC1Cl  18
CC1=C[C@@]2(C[C@H]2Cl)[C@@H]1C  19

FC1(F)CCCCO1  0
FC1(F)CCCOC1  11
FCC1(F)CCCO1  13
O=C(CF)CCCF  20
C=CCC(O)(F)CF  22
OCC/C=C(\F)CF  35
OCCC/C(F)=C\F  38

C=C1CC(Cl)CN1  0
C#CCC(Cl)CN  28
C#CC(Cl)CCN  33
C#CC[C-](Cl)C[NH3+]  91

NC1=NCNC1=O  0
N=C1NCNC1=O  9
NC1=NCN=C1O  11
Nc1nc[nH]c1O  15
N/C=N/CN=C=O  18
NC1=[NH+]CN=C1[O-]  23
Nc1[nH]c[nH+]c1[O-]  25
N=C1[N-]C[NH+]=C1O  37
NC1=C([O-])[NH2+]C=N1  56

CN1CC[C@@H]2C=NO[C@@H]2C1  0
C=NOC1C=CCCN1C  17
CN1C=CC(CN=O)CC1  22
C=CC(C/C=N/C)CN=O  37
C[NH+]1C=CC(CN=O)[CH-]C1  95

CC(C#N)C=C=C1CO1  0
C#CCC(=O)C1=NC1C  7
C#C/C(CO)=C1N=C\1C  20
C#C[C@@]1(C2=N[C@H]2C)CO1  31
C#CC1(C#[N+][CH-]C)CO1  41